[1,2] hydrogen shift, calculated reaction energy and barrier (gas phase, no zero-point energy; closed-shell steps only; machine-learned potential)

(reaction energy, barrier; kcal/mol)
S=CC1=CCN=CO1 → [S-]/C=C1/C=C[NH+]=CO1: 28.6 ± 0.6, 73.7 ± 0.6
C1=NCCC1 → C1=[NH+][CH-]CC1: 37.9 ± 0.4, 75.8 ± 0.4
OC[CH+]C1CC1 → [OH2+]/C=C/C1CC1: 13.9 ± 0.3, 52.0 ± 0.3
CC1=NNC1N=O → CC1N=[NH+]/C1=N/[O-]: 11.6 ± 0.6, 43.8 ± 0.5
COC[CH+]C1CC1 → C/[O+]=C/CC1CC1: -11.1 ± 0.3, 12.2 ± 0.3
C=C1N=NC1CC → C=C1N=[NH+][C-]1CC: 27.1 ± 0.5, 67.4 ± 0.5